Partners for O=C(O)CCO: lowest computed barriers found (gas phase, electronic energies; reactants and products apart)

- N,N-dimethylvinylamine → CC(OC(=O)CCO)N(C)C (barrier 12.9 ± 0.8 kcal/mol, reaction energy -13.3 ± 0.8 kcal/mol)
- formonitrile oxide → O=C(CCO)O/C=N\O (barrier 13.6 ± 0.6 kcal/mol, reaction energy -22.3 ± 0.6 kcal/mol)
- methyl vinyl ether → COC(C)OC(=O)CCO (barrier 27.8 ± 0.4 kcal/mol, reaction energy -19.4 ± 0.4 kcal/mol)
- ethanol → CCOC(O)(O)CCO (barrier 37.1 ± 0.4 kcal/mol, reaction energy -0.1 ± 0.4 kcal/mol)
- silane → O=C(O)CCO[SiH3].[H][H] (barrier 39.7 ± 0.5 kcal/mol, reaction energy -14.4 ± 0.5 kcal/mol)
- methanethiol → CSC(O)(O)CCO (barrier 43.2 ± 0.6 kcal/mol, reaction energy 5.2 ± 0.6 kcal/mol)